Calculated relative energies of isomers, kcal/mol (gas phase, no zero-point energy; best shapes found; ±0.5 kcal/mol)

| isomer | energy |
|---|---|
| C=C(F)/C=C(/Cl)OC | 0.0 |
| COC1=CC(F)(Cl)C1 | 0.2 |
| COC1(F)C=C(Cl)C1 | 1.0 |
| COC1(Cl)C=C(F)C1 | 5.4 |

| isomer | energy |
|---|---|
| C=N[BH2-]CC(C)=[NH2+] | 0.0 |
| B[C@H]1NCN[C@H]1C | 10.1 |
| B[C@@H](N=C)[C@H](C)N | 18.0 |

| isomer | energy |
|---|---|
| C=CC(O)(C=C)/C=C(/[O-])O | 0.0 |
| C=CC([O-])(C=C)CC(=O)O | 2.8 |
| [CH-]=CC(O)(C=C)CC(=O)O | 24.2 |
| C=[C-]C(O)(C=C)CC(=O)O | 25.7 |

| isomer | energy |
|---|---|
| CC[Si](O)(CCO)OCF | 0.0 |
| CC[Si](CO)(OC)OCF | 18.3 |
| CC[Si](CO)(CO)OCF | 47.7 |

| isomer | energy |
|---|---|
| NCN1C=CCC1 | 0.0 |
| NC/N=C/C1CC1 | 13.0 |
| NCN1[C]CCC1 | 24.7 |
| NC[N+]1=CCC[CH-]1 | 32.4 |